Calculated reaction path (gas phase, no zero-point energy; ±0.4 kcal/mol)

N=C1ONCS1 → C=[NH+][O-].N=C=S (retro-[3+2] cycloaddition)

10
reactant, positions in Å
N 0.1 -1.8 -1.5
C 0.0 -0.8 -0.7
O 1.2 -0.4 -0.1
N 1.0 0.8 0.6
C -0.3 0.8 1.2
S -1.4 0.1 -0.1
H -0.8 -2.0 -1.9
H 1.0 1.5 -0.2
H -0.6 1.8 1.4
H -0.3 0.2 2.1

10
transition state, 34.6 kcal/mol above the reactant
N -0.0 -1.9 -1.5
C -0.5 -0.9 -0.8
O 1.1 -0.3 -0.1
N 0.9 0.9 0.4
C 0.1 1.0 1.4
S -1.7 -0.0 -0.3
H -0.7 -2.4 -2.0
H 1.2 1.7 -0.1
H -0.2 2.0 1.7
H -0.2 0.2 2.0

10
product, 19.4 kcal/mol relative to the reactant
N -0.5 -2.1 -1.7
C -1.2 -1.3 -1.2
O 1.4 -0.0 0.1
N 1.1 1.1 0.6
C 0.4 1.3 1.7
S -2.0 -0.2 -0.5
H -0.7 -2.9 -2.3
H 1.4 1.9 0.1
H 0.2 2.3 2.0
H -0.0 0.4 2.2

Changing bonds at start, saddle and product (Å; atoms numbered as listed): C2–O3 1.38, 1.83, 3.16; C5–S6 1.82, 2.69, 3.54